Calculated reactions, lowest barriers found (gas phase, electronic energies; products apart; ±3 kJ/mol)

Start: C#CC(N)(F)N(C=C)SC

| product | barrier (kJ/mol) | reaction energy (kJ/mol) | kind |
|---|---|---|---|
| C#CC(=N)N(C=C)SC.F | 112 | +13 | loss of hydrogen fluoride |
| CS/N=C/CC=C=C(N)F | 130 | -28 | [3,3] sigmatropic shift |
| C#CC(N)(F)/N=C/C.C=S | 179 | +51 |  |
| C#CC(=N)F.C/C=N/SC | 192 | +32 |  |

Start: CC1=CSC(=O)NC1C

| product | barrier (kJ/mol) | reaction energy (kJ/mol) | kind |
|---|---|---|---|
| C/C=C(\C)C=S.N=C=O | 219 | +108 | retro-[4+2] cycloaddition |
| C/C=C(/C)C=S.N=C=O | 248 | +114 | retro-[4+2] cycloaddition |
| C/C(=C/S)C(C)N=C=O | 251 | +63 |  |
| C[C@@H](C=S)[C@@H](C)N=C=O | 293 | +65 |  |
| C=C/C(C)=C\SC(=N)O | 303 | +112 |  |
| C[C@H](C=S)[C@@H](C)N=C=O | 306 | +65 |  |
| C/C(C=S)=C(\C)NC=O | 314 | +60 |  |